Calculated reactions (gas phase, no zero-point energy; reactants and products apart; closed-shell steps only; machine-learned potential)

CCC1=CC1O.N[CH:3](F)[C:2](=O)[CH3:1] → CCC1=CC1O.N[CH2:3]F.O=[C:2]=[CH2:1] (loss of ketene): broken C1–H4, C2–C3; formed C3–H4; barrier 84 ± 1 kcal/mol, energy change +27 ± 1 kcal/mol

---

C(=[N:3][CH2:2][OH:1])=[CH:4]C1CO1 → C(#[N:3])[CH2:4]C1CO1.[O:1]=[CH2:2] (loss of formaldehyde): broken O1–H5, C2–N3; formed C4–H5; barrier 26 ± 1 kcal/mol, energy change -9 ± 1 kcal/mol

OCN=[C:1]=C[CH:2]1[CH2:3][O:4]1 → OC/N=[CH:1]/C=[CH:2]\[CH:3]=[O:4] (rearrangement): broken C2–O4, C3–H5; formed C1–H5; barrier 42 ± 1 kcal/mol, energy change -32 ± 1 kcal/mol

OCN=C=C[CH:1]1[CH2:2][O:3]1 → OCN=C=C[CH2:1][CH:2]=[O:3] (rearrangement): broken C1–O3, C2–H4; formed C1–H4; barrier 49 ± 2 kcal/mol, energy change -22 ± 1 kcal/mol

C(=N[CH2:2][OH:1])=[CH:3]C1CO1 → C(N=[CH2:2])#[C:3]C1CO1.[OH2:1] (loss of water): broken O1–C2, C3–H4; formed O1–H4; barrier 65 ± 1 kcal/mol, energy change +26 ± 1 kcal/mol

---

C[N:2](C=[CH2:1])[O:3]/C=[CH:4]/ON → C/[N:2]=C\[CH2:1][CH:4](C=[O:3])ON ([3,3] sigmatropic shift): broken N2–O3; formed C1–C4; barrier 18 ± 1 kcal/mol, energy change -50 ± 1 kcal/mol

C=C[N:1](C)[O:2]/C=[CH:3]/ON → C=C[N:1](C)[CH:3](C=[O:2])ON ([1,3] shift of a group): broken N1–O2; formed N1–C3; barrier 20 ± 1 kcal/mol, energy change -49 ± 1 kcal/mol

---

CPC[CH:1]1[CH2:2][O:3]1.Cl/[CH:4]=[CH:5]/C1CN1 → CPC[CH:1]=[O:3].Cl[C@H:4]1[CH2:2][C@@H:5]1[C@@H]1CN1 (exchange): broken C1–C2, C2–O3; formed C2–C4, C2–C5; barrier 58 ± 1 kcal/mol, energy change -20 ± 1 kcal/mol

CP[CH2:1]C1CO1.Cl/[CH:2]=[CH:3]/C1CN1 → CP[C@H:1]([C@@H]1CO1)[C@@H:2](Cl)[CH2:3][C@@H]1CN1 (addition): broken C1–H4; formed C1–C2, H4–C3; barrier 87 ± 1 kcal/mol, energy change -27 ± 1 kcal/mol